Lowest calculated barriers found (gas phase, electronic energies; products apart; closed-shell steps only; machine-learned potential)

# C=C(C)C/C(N)=C/O
  C[C@]12C[C@H](O)[C@@]1(N)C2   barrier 276 ± 9 kJ/mol, energy change 64 ± 2 kJ/mol
  C[C@H]1CC(=N)[C@H](O)C1   barrier 291 ± 9 kJ/mol, energy change -70 ± 2 kJ/mol
  C#CC.C=C(N)CO   barrier 309 ± 2 kJ/mol, energy change 164 ± 2 kJ/mol
  CC(C)=C/C(N)=C/O   barrier 331 ± 2 kJ/mol, energy change -2 ± 2 kJ/mol  ([1,3] hydrogen shift)


# CC1(Br)CCC(=O)O1
  CC(=O)CCC(=O)Br   barrier 141 ± 2 kJ/mol, energy change 39 ± 2 kJ/mol
  Br.C=C1CCC(=O)O1   barrier 154 ± 2 kJ/mol, energy change 95 ± 3 kJ/mol  (loss of hydrogen bromide)
  Br.CC1=CCC(=O)O1   barrier 160 ± 2 kJ/mol, energy change 84 ± 2 kJ/mol  (loss of hydrogen bromide)
  C[C@H]1OC(=O)C[C@H]1Br   barrier 268 ± 2 kJ/mol, energy change 16 ± 2 kJ/mol
  O=C1CCC(CBr)O1   barrier 284 ± 2 kJ/mol, energy change 17 ± 2 kJ/mol
  C=C(Br)CCC(=O)O   barrier 300 ± 2 kJ/mol, energy change 50 ± 2 kJ/mol
  CC1(Br)CC=C(O)O1   barrier 339 ± 2 kJ/mol, energy change 102 ± 2 kJ/mol  ([1,3] hydrogen shift)